Calculated relative energies of isomers, kcal/mol (gas phase, electronic energies; best shapes found)

S=CN1CCCC1S  0.0
CCCN(C=S)C=S  7.0 ± 0.6
S=CCCCNC=S  14.4 ± 0.6
S[C@H]1S[C@@H]2CCCN12  19.1 ± 0.6
S/C=C\CC/N=C/S  25.9 ± 0.6
S=CCCC/N=C/S  26.1 ± 0.6
S=CCCC/N=C\S  26.7 ± 0.6
C=CCC(S)/N=C/S  27.8 ± 0.6

O[SiH2]C/N=C1/CCO1  0.0
COC1=NC([SiH2]O)C1  4.6 ± 0.6
C=C(/N=C/[SiH2]O)OC  7.7 ± 0.6

CC(=O)C1(C)OCO1  0.0
C=C(O)C1(C)OCO1  10.3 ± 0.3
CC1(O)CC12OCO2  29.2 ± 0.3

CC1=CCCCC1=S  0.0
CC1=C(S)CCC=C1  5.5 ± 0.6
CC1=CCCC=C1S  7.4 ± 0.6
CC1=C2SC2CCC1  24.4 ± 0.6
C=C/C=C(/C)C(=C)S  26.4 ± 0.6
C=CC/C=C(/C)C=S  27.6 ± 0.6
C=CC(=S)C(C)C=C  28.7 ± 0.6

CCC(Br)C/P=C/OC  0.0
CCC1(Br)CP1COC  5.5 ± 0.6
CC/C(Br)=C/PCOC  6.3 ± 0.6
CCC(Br)/C=P\COC  7.3 ± 0.6

C=CC(=C=CF)CO  0.0
C=COCC#CCF  9.5 ± 0.6
CC1OCC1=C=CF  10.3 ± 0.6

CC(CN)B1CN=CO1  0.0
CC1CNC[NH+]=C[B-]1=O  24.2 ± 0.6
C=NC(=O)[BH-]1[NH2+]CC1C  33.2 ± 0.6
C=N[C@H]1OB1[C@H](C)CN  40.8 ± 0.6
C=NC(=O)BC(C)CN  54.0 ± 0.6

CC1(C)OC[C@]2(F)C[C@H]1CN2  0.0
CC1CN=C(F)COC1(C)C  9.8 ± 0.8
COC(C)(C)C1CN=C(F)C1  10.5 ± 0.8

NC(=O)C1=CCC=C1  0.0
C=C1CC=C1C(N)=O  28.4 ± 0.6
C=C=C(C=C)C(N)=O  31.4 ± 0.6
C=C=C(C=C)C(=N)O  44.9 ± 0.6
C#C/C(C=C)=C(/N)O  47.2 ± 0.6
C=CC1(C=C)NC1=O  56.3 ± 0.6
C#C/C(C=C)=C(\[NH3+])[O-]  66.5 ± 0.6

C=C1C(=O)NCC1Br  0.0
C=C1C(O)=NCC1Br  9.9 ± 0.6
C=CC(Br)CN=C=O  12.2 ± 0.6
CC1=C(O)N=CC1Br  14.2 ± 0.6
C=N/C(O)=C1/CC1Br  58.4 ± 0.6